Isomers by computed energy, kcal/mol (gas phase, electronic energies; best shapes found; from a machine-learned potential, ±0.5 kcal/mol)

isomer,energy
CC(=O)SC/N=C/S,0.0
C=NC(S)OC(C)=S,17.0
C=[NH+]C([S-])OC(C)=S,37.4

isomer,energy
C[C@@H]1CCCCO[C@@H]1C,0.0
CO[C@@H]1C[C@H](C)C[C@H]1C,1.9
C=CC[C@@H](C)[C@@H](C)OC,19.1